Calculated reactions, lowest barriers found (electronic energies, gas phase; relative to separate molecules; products apart, ions in contact; closed-shell steps only)

Reactions of C[C@H]([NH3+])[C@@H]1CO1
→ C[C@@H]1[C@H]2C[O+]12.N: ΔE 48.7 ± 0.4 kcal/mol; barrier 49.2 ± 0.4 kcal/mol
→ C[C@H]1[C@H]2C[O+]12.N: ΔE 45.1 ± 0.4 kcal/mol; barrier 57.0 ± 0.4 kcal/mol
→ CC([NH3+])CC=O: ΔE -26.1 ± 0.4 kcal/mol; barrier 58.9 ± 2.0 kcal/mol
→ [NH3+]CCC1CO1: ΔE -3.7 ± 0.4 kcal/mol; barrier 61.6 ± 0.4 kcal/mol
→ C/C([NH3+])=C\CO: ΔE -7.0 ± 0.4 kcal/mol; barrier 66.1 ± 0.4 kcal/mol
→ C1CO1.CC=[NH2+]: ΔE 13.4 ± 0.4 kcal/mol; barrier 89.2 ± 0.4 kcal/mol

Reactions of C=P.Cc1ccc(CCl)cc1
→ C[C@@]12C=C[C@@](CCl)(C=C1)CP2: ΔE -7.3 ± 0.8 kcal/mol; barrier 17.9 ± 0.8 kcal/mol
→ CPC1C=C(C)C=C/C1=C/Cl: ΔE -3.2 ± 0.8 kcal/mol; barrier 26.3 ± 0.8 kcal/mol
→ C=C1C=CC(CCl)=CC1PC: ΔE -0.6 ± 0.8 kcal/mol; barrier 27.2 ± 0.8 kcal/mol
→ C=P[C@@]1(C)C=C[C@H](CCl)C=C1: ΔE 8.9 ± 0.8 kcal/mol; barrier 45.3 ± 0.9 kcal/mol

Reactions of BO.ClCc1ccc(Cl)cc1
→ OB[C@H]1C=C(Cl)C=C[C@@H]1CCl: ΔE 1.6 ± 0.8 kcal/mol; barrier 36.4 ± 0.8 kcal/mol
→ OBC1C=C(Cl)CC=C1CCl: ΔE -2.7 ± 0.8 kcal/mol; barrier 44.2 ± 0.8 kcal/mol
→ OBC1C=C(CCl)CC=C1Cl: ΔE -2.6 ± 0.8 kcal/mol; barrier 44.5 ± 0.8 kcal/mol
→ OB[C@@]1(CCl)C=C[C@H](Cl)C=C1: ΔE 0.3 ± 0.8 kcal/mol; barrier 45.8 ± 0.8 kcal/mol
→ OB[C@@]1(Cl)C=C[C@H](CCl)C=C1: ΔE -0.1 ± 0.8 kcal/mol; barrier 46.9 ± 0.8 kcal/mol
→ BOC1CC(CCl)=CC=C1Cl: ΔE 17.0 ± 0.8 kcal/mol; barrier 65.5 ± 0.8 kcal/mol
→ BO[C@@]1(CCl)C=C[C@H](Cl)C=C1: ΔE 21.0 ± 0.8 kcal/mol; barrier 71.8 ± 0.9 kcal/mol

Reactions of CO[C@H](Cl)[C@H](O)ON
→ CO/C=C(\O)ON.Cl: ΔE 23.3 ± 0.6 kcal/mol; barrier 52.2 ± 0.6 kcal/mol
→ COC(Cl)C=O.NO: ΔE 17.0 ± 0.6 kcal/mol; barrier 52.7 ± 0.6 kcal/mol
→ COCC(=O)ON.Cl: ΔE -1.6 ± 0.6 kcal/mol; barrier 53.5 ± 0.6 kcal/mol
→ CO/C(Cl)=C\O.NO: ΔE 24.5 ± 0.6 kcal/mol; barrier 70.0 ± 0.6 kcal/mol
→ CO/C(Cl)=C/ON.O: ΔE 24.5 ± 0.6 kcal/mol; barrier 73.2 ± 0.6 kcal/mol
→ CCl.NOC(O)C=O: ΔE 8.7 ± 0.6 kcal/mol; barrier 81.2 ± 0.6 kcal/mol

Reactions of CC1(C)CN=C1C=O
→ C=NC(C=O)=C(C)C: ΔE -3.6 ± 0.6 kcal/mol; barrier 37.1 ± 0.6 kcal/mol

Reactions of C=C/C=C\OC.N#CCCl
→ COC1C=CCC(CCl)=N1: ΔE -28.8 ± 0.7 kcal/mol; barrier 25.5 ± 0.7 kcal/mol

Reactions of CBC.FC(F)(F)CCl
→ C.CBC(Cl)C(F)(F)F: ΔE -3.2 ± 0.6 kcal/mol; barrier 36.5 ± 0.7 kcal/mol
→ CB(C)Cl.CC(F)(F)F: ΔE -46.3 ± 0.6 kcal/mol; barrier 57.4 ± 0.7 kcal/mol
→ CBF.CC(F)(F)CCl: ΔE -38.9 ± 0.6 kcal/mol; barrier 69.3 ± 0.7 kcal/mol

Reactions of CN/N=C/C(=O)C(=O)F
→ CN/N=C/C(=O)F.[C-]#[O+]: ΔE -1.7 ± 0.6 kcal/mol; barrier 44.3 ± 0.7 kcal/mol
→ C/N=[N+]1\C=C([O-])C1(O)F: ΔE 27.8 ± 0.7 kcal/mol; barrier 53.0 ± 0.7 kcal/mol
→ C/N=[N+]1\[CH-]C1(O)C(=O)F: ΔE 56.9 ± 0.6 kcal/mol; barrier 92.1 ± 0.6 kcal/mol

Reactions of C=COC.ClCc1cccs1
→ CO[C@H](C)[C@H]1C=CS/C1=C/Cl: ΔE -5.3 ± 0.8 kcal/mol; barrier 40.8 ± 0.8 kcal/mol
→ CO[C@H](C)[C@H]1C=CS/C1=C\Cl: ΔE -5.8 ± 0.8 kcal/mol; barrier 40.9 ± 0.8 kcal/mol
→ COC(Cl)CCc1cccs1: ΔE -28.6 ± 0.8 kcal/mol; barrier 45.8 ± 0.8 kcal/mol
→ COCCC1C=CS/C1=C\Cl: ΔE -4.1 ± 0.8 kcal/mol; barrier 50.5 ± 0.8 kcal/mol
→ C=C1SC=C[C@H]1C[C@H](Cl)OC: ΔE -8.7 ± 0.8 kcal/mol; barrier 51.8 ± 0.8 kcal/mol
→ C=C[O-].CC1C=CC(CCl)=[S+]1: ΔE 40.0 ± 2.1 kcal/mol; barrier 70.2 ± 2.2 kcal/mol

Reactions of C#N.CCCCl
→ CCC/N=C\Cl: ΔE -6.6 ± 0.4 kcal/mol; barrier 67.5 ± 0.4 kcal/mol
→ CC(C=N)CCl: ΔE -9.2 ± 0.4 kcal/mol; barrier 92.2 ± 0.4 kcal/mol
→ CCC(Cl)C=N: ΔE -9.0 ± 0.4 kcal/mol; barrier 92.5 ± 0.5 kcal/mol
→ N=CCCCCl: ΔE -9.3 ± 0.4 kcal/mol; barrier 96.4 ± 2.0 kcal/mol

Reactions of CC(=O)NCCl.Oc1ccccc1
→ C[C@](O)(NCCl)[C@@H]1C=CC=CC1=O: ΔE 20.0 ± 0.9 kcal/mol; barrier 33.5 ± 0.9 kcal/mol
→ CC(=O)N(CCl)[C@@H]1C=C[C@@H](O)C=C1: ΔE 19.8 ± 0.9 kcal/mol; barrier 77.2 ± 0.9 kcal/mol
→ CC(=O)N(CCl)C1C=CC(O)=CC1: ΔE 16.8 ± 0.9 kcal/mol; barrier 85.4 ± 0.9 kcal/mol

Reactions of C#CCCCl.NN
→ [CH-]=C(CCCl)[NH2+]N: ΔE 28.7 ± 0.5 kcal/mol; barrier 34.0 ± 0.5 kcal/mol
→ C=C=CCCl.NN: ΔE 0.0 ± 0.5 kcal/mol; barrier 45.8 ± 0.5 kcal/mol
→ C#CCC[NH2+]N.[Cl-]: ΔE -12.5 ± 0.5 kcal/mol; barrier 51.1 ± 0.5 kcal/mol
→ C#CCCNN.Cl: ΔE -1.8 ± 0.5 kcal/mol; barrier 54.0 ± 0.5 kcal/mol
→ C=C(CCCl)NN: ΔE -38.9 ± 0.5 kcal/mol; barrier 66.9 ± 0.5 kcal/mol
→ C#C.NNCCCl: ΔE 7.5 ± 0.5 kcal/mol; barrier 101.1 ± 0.5 kcal/mol